Easiest reactions found, calculated (gas phase, no zero-point energy; products apart; closed-shell steps only; machine-learned potential)

From CN(C)C(=O)Cc1ccco1
→ CN(C)C(=O)C=C=C/C=C\O: Ea = 84.0 ± 0.8 kcal/mol   reaction energy 31.7 ± 0.8 kcal/mol
→ CN(C)C(=O)/C=C1\C=CCO1: Ea = 86.4 ± 0.8 kcal/mol   reaction energy 9.9 ± 0.8 kcal/mol
→ C=NC.O=CCc1ccco1: Ea = 91.6 ± 0.8 kcal/mol   reaction energy 38.0 ± 0.8 kcal/mol
→ CN(C)[C@H]1C=C2OC=C[C@@H]2O1: Ea = 95.8 ± 2.1 kcal/mol   reaction energy 47.9 ± 0.8 kcal/mol


From CN(CCCO)C(=O)CS
→ CN(CCCO)/C(O)=C\S: Ea = 61.8 ± 0.7 kcal/mol   reaction energy 27.2 ± 0.7 kcal/mol
→ C=CCO.CNC(=O)CS: Ea = 83.2 ± 0.7 kcal/mol   reaction energy 18.5 ± 0.7 kcal/mol
→ C=O.CCN(C)C(=O)CS: Ea = 94.9 ± 0.7 kcal/mol   reaction energy 19.4 ± 0.7 kcal/mol


From C#CCCC(=O)N(C)C
→ C#CC/C=C(\[O-])[NH+](C)C: Ea = 70.9 ± 0.6 kcal/mol   reaction energy 38.1 ± 0.6 kcal/mol
→ CN(C)C1CC=C=CO1: Ea = 88.3 ± 0.6 kcal/mol   reaction energy 43.9 ± 0.6 kcal/mol
→ CN(C)C1=CCC=CO1: Ea = 94.2 ± 0.6 kcal/mol   reaction energy -3.0 ± 0.6 kcal/mol


From COC(=O)CC(=O)N(C)C
→ COC(=O)/C=C(/O)N(C)C: Ea = 52.5 ± 0.7 kcal/mol   reaction energy 17.6 ± 0.7 kcal/mol
→ CO/C([O-])=C/C(=O)[NH+](C)C: Ea = 62.4 ± 0.7 kcal/mol   reaction energy 15.1 ± 0.7 kcal/mol
→ CO/C(O)=C/C(=O)N(C)C: Ea = 66.9 ± 0.7 kcal/mol   reaction energy 8.4 ± 0.7 kcal/mol
→ C/N=C(\CC(=O)OC)OC: Ea = 72.4 ± 0.7 kcal/mol   reaction energy 17.5 ± 0.7 kcal/mol
→ C=O.CN(C)C(=O)C[C]O: Ea = 109.5 ± 0.7 kcal/mol   reaction energy 83.1 ± 0.7 kcal/mol